Calculated reaction path (gas phase, electronic energies; ±0.4 kcal/mol)

O=NC(O)=C=S → [O-]/C(C#[S+])=N\O ([1,4] hydrogen shift)

Start (Å)
O -1.7 -1.0 -0.6
N -0.8 -1.0 0.2
C 0.1 0.1 0.1
O -0.1 0.9 -0.9
C 1.1 0.1 0.9
S 2.2 0.1 2.0
H -0.9 0.6 -1.3

Saddle point (Å), 9.8 kcal/mol above the start
O -1.6 -0.8 -0.7
N -0.8 -0.9 0.2
C 0.1 0.1 0.1
O -0.1 0.9 -0.9
C 1.1 0.1 1.0
S 2.3 0.2 2.0
H -1.1 0.2 -1.2

Product (Å), +5.3 kcal/mol from the start
O -1.7 -0.8 -0.8
N -0.7 -0.9 0.2
C 0.1 0.2 0.0
O 0.1 1.1 -0.9
C 1.1 0.1 1.0
S 2.3 0.1 2.0
H -1.4 0.0 -1.3

Changing bonds at start, saddle and product (Å; atoms numbered as listed): O4–H7 0.98, 1.28, 1.85; O1–H7 1.87, 1.19, 0.99